Retro-[2+2] cycloaddition, calculated (gas phase, electronic energies; closed-shell steps only)

barrier in kcal/mol
C=C=C(SCC)C1COC1=C → C=C=CC(=C=C)SCC.C=O: 77.7 ± 0.8
CC[C@H]1C[C@H](CC)C1C → C/C=C/CC.C=CCC: 68.3 ± 2.0
C[C@H]1CO[C@@H]1C#CN → C=CC.NC#CC=O: 63.4 ± 0.6
CN(O)[C@]1([C@@H](O)S)CCO1 → C=C.CN(O)C(=O)C(O)S: 53.3 ± 0.7
OC1=C[C@H]2CO[C@H]2S1 → C=O.Oc1cccs1: 52.8 ± 0.7
CSC[C@H]1SC[C@H]1C → C/C=C\CSC.C=S: 58.1 ± 2.1